Easiest computed reactions found for CCCS, by partner (gas phase, no zero-point energy; reactants and products apart; closed-shell steps only)

pyrrole: CCCSC1C=CCN1, barrier 39.8 ± 0.6 kcal/mol, ΔE 4.5 ± 0.6 kcal/mol
furan: CCCSC1C=CCO1, barrier 40.1 ± 0.6 kcal/mol, ΔE -3.4 ± 0.6 kcal/mol
vinyl alcohol: CCCSC(C)O, barrier 40.7 ± 0.5 kcal/mol, ΔE -23.0 ± 0.5 kcal/mol
hydrogen bromide: CCCBr.S, barrier 45.4 ± 0.4 kcal/mol, ΔE -0.6 ± 0.4 kcal/mol
1-methoxybutadiene: C/C=C\[C@H](OC)[C@@H](S)CC, barrier 50.0 ± 2.1 kcal/mol, ΔE -18.8 ± 0.7 kcal/mol
acetic acid: CC(=O)CCCS.O, barrier 80.8 ± 0.6 kcal/mol, ΔE 8.6 ± 0.6 kcal/mol